[3,3] sigmatropic shift: 12 computed examples (gas phase, no zero-point energy; closed-shell steps only; from a machine-learned potential)

barrier, reaction energy in kJ/mol
- CC=C=NC(=S)C(=S)C(N)O → C[C@@H](C#N)SC(=C=S)[C@@H](N)O: 83 ± 3, -95 ± 3
- O=C1CS/C(=C\S)CS1 → C=C1OC(S)C(=S)CS1: 207 ± 3, 118 ± 3
- O=C1CS/C(=C\S)CS1 → C=C1SCC(=S)OC1S: 196 ± 3, 77 ± 3
- COC(OC(C)=O)C(C)=S → CO/C=C(\C)SOC(C)=O: 256 ± 9, 56 ± 3
- C=C=CC(C)C(C)=S → C#CCS/C(C)=C/C: 129 ± 2, 30 ± 2
- C=C(CC)CS/C(C)=C\C → C=C(CC)CC(C)C(C)=S: 130 ± 3, -13 ± 3
- C/C(F)=N/C(N)(Cl)SC(F)=S → CC(F)(/N=C(/N)Cl)SC(F)=S: 68 ± 3, -20 ± 3
- CC(=N)C(C)(S)N(N)C#N → C/C(S)=C(\C)NN=C=NN: 216 ± 3, 154 ± 3
- C=C(C)C1(O)CC(C)=CO1 → C=C(C)C1CC(C)=C(O)O1: 282 ± 2, 10 ± 2
- C=C(C)C1(O)CC(C)=CO1 → CC1=C(O)CC(C)(C=O)C1: 183 ± 2, -45 ± 2
- C/C=C(\F)C(C)CC=N → C=CNC(C)/C(F)=C/C: 181 ± 3, 29 ± 3
- C=CC(C)(SN)C(O)=C=CC → C/C(=C\CC(C)C#CO)SN: 183 ± 3, 35 ± 3